Partners for FC(F)(F)CCl: lowest calculated barriers found (gas phase, no zero-point energy; reactants and products apart; closed-shell steps only)

| partner | products | barrier (kcal/mol) | reaction energy (kcal/mol) |
|---|---|---|---|
| methylenetrimethylphosphorane | CP(C)(C)(C)C(Cl)C(F)(F)F | 13.9 ± 0.8 | -1.2 ± 0.8 |
| dimethylborane | C.CBC(Cl)C(F)(F)F | 36.5 ± 0.7 | -3.2 ± 0.6 |
| hydroxyborane | OBC(Cl)C(F)(F)F.[H][H] | 45.5 ± 0.6 | 0.9 ± 0.6 |
| borane | BF.FC(F)CCl | 50.3 ± 0.5 | -43.2 ± 0.5 |
| formonitrile oxide | O/N=C\C(Cl)C(F)(F)F | 50.6 ± 0.7 | -30.7 ± 0.6 |
| 1,3-butadiene | C/C=C\CC(Cl)C(F)(F)F | 52.3 ± 2.1 | -23.5 ± 0.7 |
| diazomethane | N=NCC(Cl)C(F)(F)F | 55.8 ± 0.6 | -17.0 ± 0.6 |
| hydrogen peroxide | Cl.OOCC(F)(F)F | 65.1 ± 0.6 | 0.9 ± 0.6 |
| vinyl alcohol | C=COC(F)(F)CCl.F | 70.2 ± 0.6 | 1.2 ± 0.6 |
| hydrogen sulfide | Cl.FC(F)(F)CS | 70.7 ± 0.5 | -5.1 ± 0.5 |